Loss of ethylene, calculated reaction energy (gas phase, electronic energies; products apart; closed-shell steps only; machine-learned potential, ±0.5 kcal/mol)

reaction energy in kcal/mol
- CCC(N=O)SC → C=C.CS/C=N\O: 14.6
- CCC(N=O)SC → C=C.CS/C=N/O: 12.5
- CCC/N=C/C#N → C=C.C=NCC#N: 27.5
- CCC(C)=C=CBr → C=C.CC#CCBr: 27.0
- CCC(C)C#C/C(C)=C\O → C=C.CC=C=C/C(C)=C\O: 29.7
- CCCC(=O)CCO → C=C.C=C(O)CCO: 38.0